Calculated reactions, lowest barriers found (gas phase, electronic energies; reactants and products apart; closed-shell steps only; machine-learned potential)

reaction, barrier, reaction energy (kcal/mol)
FC(F)CN=C=S>>C=C(F)F.N#CS,63.6 ± 0.6,30.9 ± 0.5
FC(F)CN=C=S>>F.F/C=C/N=C=S,70.7 ± 0.5,20.0 ± 0.5
FC(F)CN=C=S>>FC(F)CC1=NS1,73.5 ± 2.1,34.3 ± 0.5
FC(F)CN=C=S>>FC(=S)N1CC1F,84.0 ± 0.5,33.5 ± 0.5
FC(F)CN=C=S>>FCC(F)N=C=S,84.8 ± 0.5,6.3 ± 0.5
FC(F)CN=C=S>>FC(F)/C=N/C=S,86.5 ± 0.5,22.4 ± 0.5
FC(F)CN=C=S>>FC(F)C1N=C1S,88.7 ± 0.5,35.9 ± 0.5
FC(F)CN=C=S>>FC1(F)CN=C1S,93.6 ± 0.6,24.6 ± 0.5
C=P.CN=C=S>>C=NC(=S)PC,28.7 ± 0.4,-12.8 ± 0.4
C=P.CN=C=S>>C=NC(=S)CP,30.9 ± 0.4,-9.9 ± 0.4
C=P.CN=C=S>>CN1PCC1=S,31.9 ± 0.4,-29.1 ± 0.4
C=P.CN=C=S>>C/N=C1\PCS1,35.0 ± 0.5,-17.1 ± 0.4
C=P.CN=C=S>>C=PS/C=N/C,40.6 ± 0.5,-16.8 ± 0.4
C=P.CN=C=S>>PCN1CC1=S,50.8 ± 0.4,13.8 ± 0.4
FC(F)(F)OCN=C=S.O=CO>>O=COC(=S)NCOC(F)(F)F,17.8 ± 0.8,-7.2 ± 0.8
FC(F)(F)OCN=C=S.O=CO>>O=CO/C(S)=N/COC(F)(F)F,22.9 ± 0.8,6.2 ± 0.8
FC(F)(F)OCN=C=S.O=CO>>O=CO/C(S)=N\COC(F)(F)F,41.7 ± 0.8,5.0 ± 0.8
FC(F)(F)OCN=C=S.O=CO>>OC(O)C(=S)/N=C\OC(F)(F)F,58.9 ± 0.8,10.3 ± 0.8
C#N.S=C=NCc1ccco1>>N=CC(=S)/N=C\c1ccco1,42.8 ± 0.8,1.9 ± 0.8
C#N.S=C=NCc1ccco1>>C=NC1C=CO/C1=C\N=C=S,47.4 ± 0.8,13.1 ± 0.8
C#N.S=C=NCc1ccco1>>[C-]#[N+]C1(CN=C=S)CC=CO1,59.2 ± 0.8,9.2 ± 0.8